Calculated relative energies of isomers, kJ/mol (gas phase, no zero-point energy; best shapes found; machine-learned potential, ±3 kJ/mol)

BrCC1=[O+]CCCCO1 < C=CCC/[O+]=C(\O)CBr < C=CCC(O)(CBr)[O+]=C < C=C[C@H]1C[O+]1[C@@H](O)CBr < C=CCCO/C([OH2+])=C/Br
0, 36, 121, 170, 231

C/C(NC(=O)C=O)=C(/N)P < CC1=C(P)NC(O)(C=O)N1 < CC1=C(P)N[C@H]2O[C@@]2(O)N1 < CC1(C(=N)P)NC(O)=CO1 < CC1=N[C@]2(O)N[C@@]1(P)[C@@H]2O ≈ C[C@]12N[C@](O)(N=C1P)[C@@H]2O
0, 20, 72, 110, 131, 131